Loss of ammonia: 6 computed examples (gas phase, no zero-point energy; products apart; closed-shell steps only; machine-learned potential, ±0.6 kcal/mol)

reaction energy in kcal/mol
N[C@@H](O)[C@@H](N)CO>>N.NC(C=O)CO  +10.7
CON(C)C(N)O>>CON(C)C=O.N  +2.6
CNN([SiH2][SiH3])C(N)(O)[SiH3]>>CNN([SiH2][SiH3])C(=O)[SiH3].N  -10.0
CSC(C)(N)C(O)=C(C)C>>C=C(SC)C(O)=C(C)C.N  +13.6
CC1=NC(C)(N)CC1>>C=C1CCC(C)=N1.N  +18.1
CCC[C@@H](F)[C@@]1(N)CCN1>>CCCC(F)C1=NCC1.N  +16.1